Lowest calculated barriers found (electronic energies, gas phase; products apart; closed-shell steps only; from a machine-learned potential)

Reactant: C=CCC(=C=CC)OC
Product: C=CCC(C)C#COC
Barrier: 39.2 ± 0.4 kcal/mol
Reaction energy: 11.6 ± 0.4 kcal/mol

Reactant: C=CCC(=C=CC)OC
Product: C#C.C=C(/C=C/C)OC
Barrier: 64.2 ± 0.4 kcal/mol
Reaction energy: 21.5 ± 0.4 kcal/mol

Reactant: C=CCC(=C=CC)OC
Product: C=CC1C(CC)=C1OC
Barrier: 74.5 ± 0.4 kcal/mol
Reaction energy: 17.3 ± 0.4 kcal/mol

Reactant: O=NC(Cl)(CO)CBr
Product: C=O.O/N=C(\Cl)CBr
Barrier: 33.8 ± 0.6 kcal/mol
Reaction energy: 2.8 ± 0.6 kcal/mol

Reactant: O=NC(Cl)(CO)CBr
Product: C=O.O/N=C(/Cl)CBr
Barrier: 34.0 ± 0.6 kcal/mol
Reaction energy: 5.6 ± 0.6 kcal/mol

Reactant: O=NC(Cl)(CO)CBr
Product: O=CC(Cl)(CBr)NO
Barrier: 45.6 ± 0.6 kcal/mol
Reaction energy: -12.2 ± 0.6 kcal/mol

Reactant: O=NC(Cl)(CO)CBr
Product: Cl.O=N/C(=C/O)CBr
Barrier: 62.1 ± 0.6 kcal/mol
Reaction energy: 4.4 ± 0.6 kcal/mol

Reactant: O=NC(Cl)(CO)CBr
Product: ON1OCC1(Cl)CBr
Barrier: 66.6 ± 0.6 kcal/mol
Reaction energy: 27.3 ± 0.6 kcal/mol

Reactant: OCC1=C([SiH3])COCC1
Product: C1CC2=C(CO1)[SiH2]OC2.[H][H]
Barrier: 36.7 ± 0.6 kcal/mol
Reaction energy: -14.3 ± 0.6 kcal/mol

Reactant: OCC1=C([SiH3])COCC1
Product: [SiH3]OCC1=CCOCC1
Barrier: 44.9 ± 0.7 kcal/mol
Reaction energy: -21.5 ± 0.6 kcal/mol

Reactant: OCC1=C([SiH3])COCC1
Product: [SiH3][C@@H]1COCC[C@]12CO2
Barrier: 67.0 ± 0.7 kcal/mol
Reaction energy: 9.9 ± 0.6 kcal/mol

Reactant: OCC1=C([SiH3])COCC1
Product: C=C/C(CO)=C(/[SiH3])CO
Barrier: 71.1 ± 0.7 kcal/mol
Reaction energy: 13.8 ± 0.6 kcal/mol

Reactant: OCC1=C([SiH3])COCC1
Product: C=C1CCOCC1=[SiH2].O
Barrier: 73.1 ± 0.6 kcal/mol
Reaction energy: 28.9 ± 0.6 kcal/mol

Reactant: OCC1=C([SiH3])COCC1
Product: C=O.[SiH3]C1=CCCOC1
Barrier: 90.4 ± 0.7 kcal/mol
Reaction energy: 19.9 ± 0.6 kcal/mol

Reactant: C[C@@H](O)[C@@]1(C)[C@@H](P)[C@@H]1Cl
Product: C/C(O)=C(/C)C(P)CCl
Barrier: 71.4 ± 2.1 kcal/mol
Reaction energy: -10.1 ± 0.6 kcal/mol

Reactant: CCC(CNC)C(N)=O
Product: CCC(CNC)C(=N)O
Barrier: 46.9 ± 0.6 kcal/mol
Reaction energy: 12.5 ± 0.6 kcal/mol

Reactant: CCC(CNC)C(N)=O
Product: CC/C(CNC)=C(/[NH3+])[O-]
Barrier: 80.6 ± 0.6 kcal/mol
Reaction energy: 40.9 ± 0.6 kcal/mol

Reactant: CCC(CNC)C(N)=O
Product: CCCCNC.N=C=O
Barrier: 87.6 ± 0.6 kcal/mol
Reaction energy: 19.3 ± 0.6 kcal/mol

Reactant: CCC(CNC)C(N)=O
Product: C=NC.CCCC(N)=O
Barrier: 103.7 ± 0.6 kcal/mol
Reaction energy: 21.1 ± 0.6 kcal/mol

Reactant: CC1CC(=O)/C1=C\N
Product: CC1CC(O)=C1C=N
Barrier: 15.8 ± 0.6 kcal/mol
Reaction energy: 10.2 ± 0.6 kcal/mol

Reactant: CC1CC(=O)/C1=C\N
Product: C[C@@H]1CC(=O)[C@H]1C=N
Barrier: 61.9 ± 0.6 kcal/mol
Reaction energy: 5.5 ± 0.6 kcal/mol

Reactant: CC1CC(=O)/C1=C\N
Product: C=CC.NC=C=C=O
Barrier: 67.7 ± 0.6 kcal/mol
Reaction energy: 35.9 ± 0.6 kcal/mol

Reactant: CC1CC(=O)/C1=C\N
Product: C[C@@H]1CC(=O)[C@@H]1[C]N
Barrier: 69.9 ± 0.6 kcal/mol
Reaction energy: 37.4 ± 0.6 kcal/mol

Reactant: CC1CC(=O)/C1=C\N
Product: CC(C=C=O)/C=C/N
Barrier: 77.0 ± 0.6 kcal/mol
Reaction energy: 10.8 ± 0.6 kcal/mol

Reactant: CC1=C2SC2C(Cl)(Cl)C(=O)O1
Product: CC1=[O+]C(=O)C(Cl)(Cl)C=C1[S-]
Barrier: 19.7 ± 2.2 kcal/mol
Reaction energy: 10.7 ± 2.2 kcal/mol

Reactant: CC(C)(NO)C(=O)F
Product: CC1(C)NOC1=O.F
Barrier: 45.3 ± 0.6 kcal/mol
Reaction energy: 12.9 ± 0.6 kcal/mol

Reactant: CC(C)(NO)C(=O)F
Product: CC(C)=C(O)F.N=O
Barrier: 52.7 ± 0.6 kcal/mol
Reaction energy: 52.5 ± 0.6 kcal/mol

Reactant: CC(C)(NO)C(=O)F
Product: C=C(C)C(=O)F.NO
Barrier: 67.5 ± 2.1 kcal/mol
Reaction energy: 20.3 ± 0.6 kcal/mol

Reactant: CC(C)(NO)C(=O)F
Product: CC1(C)N(O)C1(O)F
Barrier: 71.3 ± 0.6 kcal/mol
Reaction energy: 28.0 ± 0.6 kcal/mol

Reactant: CC(C)(NO)C(=O)F
Product: CNC(C)(O)C(=O)F
Barrier: 86.1 ± 0.7 kcal/mol
Reaction energy: -28.7 ± 0.6 kcal/mol